Easiest reactions found, calculated (electronic energies, gas phase; reactants and products apart; closed-shell steps only; machine-learned potential)

product, barrier, reaction energy (kcal/mol)

C=[N+](C)[O-].CN(C)CC(=O)Cl
CN(C)C=C=O.CN(O)CCl	29.8 ± 0.8	17.0 ± 0.8
C=NC.CN(C)C/C(Cl)=[O+]\[O-]	81.0 ± 0.8	71.8 ± 0.8

C=[N+](C)[O-].O=C(Cl)Cc1ccc(Cl)cc1
CN(O)Cc1cc(CC(=O)Cl)ccc1Cl	35.4 ± 1.1	-21.8 ± 1.1
C=C=O.CN(CCl)Oc1ccc(Cl)cc1	71.5 ± 1.2	15.9 ± 1.1

CC[C@@H]1SCCC[C@H]1C
C/C=C/C(C)CCCS	75.2 ± 2.1	20.0 ± 0.6
CCCC(C)CCC=S	75.5 ± 2.1	20.0 ± 0.6

CC(=O)CCC(=O)Cl.S
CC(=O)CCC(=O)S.Cl	27.4 ± 0.6	-2.5 ± 0.6
CC(=O)CCC(O)(S)Cl	45.6 ± 0.6	-0.8 ± 0.6

C=P.COCC(=O)Cl
CO/C=C(\Cl)OPC	27.2 ± 0.6	-15.5 ± 0.6
C=PCl.COCC=O	35.6 ± 0.6	-10.8 ± 0.6
COCC(=O)PCCl	35.6 ± 0.6	-17.2 ± 0.6
C=PC(O)(Cl)COC	39.5 ± 0.6	-9.6 ± 0.6
COCC1(Cl)CPO1	41.3 ± 0.6	-22.7 ± 0.6
C=POC(Cl)COC	45.1 ± 0.6	-20.2 ± 0.6

OC(O)CCC=S
O[C@@H]1CC[C@@H](S)O1	30.3 ± 0.5	-8.8 ± 0.5
O.O=CCCC=S	47.5 ± 0.5	9.6 ± 0.5
O[C@@H]1CC[C@H](O)S1	55.1 ± 0.5	-11.4 ± 0.5
OC(O)C/C=C\S	63.3 ± 0.5	-0.9 ± 0.5
OC1CCCSO1	70.5 ± 0.5	-0.8 ± 0.5
O.O/C=C\CC=S	71.0 ± 0.5	16.6 ± 0.5

COC1=NOC(C)CN1C
COC(=N)N(C)CC(C)=O	59.7 ± 2.1	-35.9 ± 0.7
C/N=C(/N=O)OC.C=CC	67.7 ± 0.7	52.4 ± 2.1
C=CCN(C)/C(=N\O)OC	70.1 ± 0.7	18.5 ± 0.7
C/C=C/N(C)/C(=N\O)OC	72.3 ± 2.2	14.9 ± 0.7
C=CCN(C)C(N=O)OC	77.8 ± 0.7	40.3 ± 0.7
C/C=C\N(C)C(N=O)OC	95.9 ± 0.7	37.5 ± 0.7

C=CCC(=O)Cl.C=COC
C=C/C=C(/Cl)OC(C)OC	29.1 ± 0.7	-5.8 ± 0.7
COC(C)C/C=C\C(=O)Cl	31.3 ± 0.7	-24.5 ± 0.7
C=CCCC(OC)C(=O)Cl	46.6 ± 0.7	-20.3 ± 0.7